Computed reactions and their energies (gas phase, no zero-point energy; products apart; ±0.6 kcal/mol)

Reactions of C=C(CN)C1=CC(N)O1
- C=C(CN)C(=O)/C=C/N: reaction energy -23.7 kcal/mol  (ring opening)
- C#CC(=C)CN.NC=O: reaction energy 6.2 kcal/mol  (retro-[2+2] cycloaddition)
- C/C(CN)=C1/C=C(N)O1: reaction energy 1.3 kcal/mol  ([1,5] hydrogen shift)